Reactions found by calculation (electronic energies, gas phase; reactants and products apart)

CCC[N:1](C=C=[NH:2])[NH:3]C>>CCC/[N:1]=C\C#[N:2].C[NH2:3]
broken N1–N3, N2–H4; formed N3–H4
barrier 31.6 ± 0.6 kcal/mol   reaction energy -31.6 ± 0.6 kcal/mol

CCC[N:1](C=[C:2]=N)[NH:3][CH3:4]>>CCC/[N:1]=C\[CH:2]=N.[NH:3]=[CH2:4]
broken N1–N3, C4–H5; formed C2–H5
barrier 41.4 ± 0.7 kcal/mol   reaction energy -14.7 ± 0.6 kcal/mol

CCC[N:1]([CH:2]=C=[NH:3])[NH:4]C>>C(#[CH:2])[NH2:3].CCC/[N:1]=[N:4]/C
broken N1–C2, N4–H5; formed N3–H5
barrier 41.5 ± 0.7 kcal/mol   reaction energy 17.6 ± 0.6 kcal/mol

C=CC1(C)C[PH:1]1.CSC(N)[CH:2]=[S:3]>>C=C[C@]1(C)C[P:1]1[C@H:2]([C@@H](N)SC)[SH:3]
broken P1–H4; formed P1–C2, H4–S3
barrier 41.5 ± 2.2 kcal/mol   reaction energy -23.8 ± 0.8 kcal/mol

CC(=[CH2:1])[NH:2][CH:3](CN(C)C)[CH2:4]C>>CC([CH3:1])=[NH:2].CN(C)C/[CH:3]=[CH:4]/C
broken N2–C3, C4–H5; formed C1–H5
barrier 54.4 ± 0.8 kcal/mol   reaction energy 12.7 ± 0.8 kcal/mol

BrCP1OC=[N:3][O:2]C1=[CH2:1]>>BrCP1OC=[N:3][CH2:1]C1=[O:2]
broken O2–N3; formed C1–N3
barrier 35.3 ± 2.1 kcal/mol   reaction energy -43.9 ± 0.6 kcal/mol

BrC[P:4]1C(=[CH2:1])O[N:2]=C[O:3]1>>BrC/[P:4]=C1\O[N:2](C=[O:3])[CH2:1]1
broken O3–P4; formed C1–N2
barrier 64.8 ± 0.6 kcal/mol   reaction energy 25.4 ± 0.6 kcal/mol

C=C1O[N:1]=[CH:2]OP1CBr>>C=C1O[NH:1][C:2]OP1CBr
broken C2–H3; formed N1–H3
barrier 69.4 ± 0.6 kcal/mol   reaction energy 32.3 ± 0.6 kcal/mol